Isomers by computed energy, kJ/mol (gas phase, electronic energies; best shapes found; ±2 kJ/mol)

c1onc2c1CCC2  0
C=CCC(=N)C=C=O  7
C=CCc1ccon1  42
C1=CC2CON=C2C1  84
C=CC1N/C1=C\C=O  120
C1=CC2C=C(C1)NO2  304